Calculated start, saddle point and product (gas phase, no zero-point energy; ±3 kJ/mol)

C/N=C1/C=C([O-])[S+]=N1 → CN1C2=NSC(=O)C21 (ring closure (ring of 3))

Start (Å)
C -1.84 -0.62 1.11
N -0.42 -0.72 0.94
C 0.19 -0.04 0.01
C 1.57 -0.12 -0.22
C 2.06 0.68 -1.27
O 3.11 0.91 -1.80
S 0.45 1.50 -1.85
N -0.57 0.84 -0.83
H -2.26 -1.62 0.99
H -2.33 0.08 0.42
H -2.03 -0.33 2.14
H 2.21 -0.76 0.37

Saddle point (Å), 83 kJ/mol above the start
C -1.32 -0.16 1.41
N -0.36 -0.99 0.70
C -0.18 -0.67 -0.59
C 1.21 -0.44 -0.37
C 1.61 0.78 -1.12
O 2.68 1.33 -1.14
S 0.23 1.02 -2.25
N -0.88 0.04 -1.44
H -2.28 -0.69 1.34
H -1.45 0.81 0.94
H -1.04 -0.08 2.45
H 1.91 -1.12 0.08

Product (Å), 67 kJ/mol from the start
C -1.04 -0.00 1.35
N -0.29 -1.00 0.59
C -0.34 -0.88 -0.77
C 0.98 -0.61 -0.27
C 1.33 0.73 -0.90
O 2.30 1.42 -0.71
S 0.14 0.93 -2.25
N -1.01 -0.16 -1.60
H -2.03 -0.42 1.55
H -1.16 0.93 0.80
H -0.53 0.17 2.30
H 1.79 -1.29 -0.09

Changing bonds at start, saddle and product (Å; atoms numbered as listed): N2-C4 2.38, 1.99, 1.59


CO[C@H]1[C@H]2[C@H](c3ccccc3)[C@@H]12 → CO/C=C1/CC1c1ccccc1

Start (Å)
C -0.60 1.29 -0.30
C -1.13 1.59 -1.65
C 0.09 0.78 -1.55
C -0.33 -0.18 -0.49
O -2.30 0.99 -2.11
C -3.45 1.58 -1.53
C 0.69 -0.82 0.39
C 0.32 -1.25 1.67
C 1.24 -1.83 2.52
C 2.56 -2.01 2.11
C 2.94 -1.59 0.84
C 2.01 -1.00 -0.01
H -0.19 1.94 0.46
H -1.02 2.62 -1.99
H 1.08 1.02 -1.89
H -1.19 -0.80 -0.71
H -3.52 2.64 -1.78
H -3.42 1.48 -0.44
H -4.31 1.06 -1.92
H -0.71 -1.11 1.99
H 0.94 -2.15 3.51
H 3.28 -2.46 2.77
H 3.96 -1.73 0.51
H 2.32 -0.69 -1.00

Saddle point (Å), 276 kJ/mol above the start
C -0.44 1.42 -0.35
C -1.09 1.53 -1.72
C 0.17 0.64 -1.78
C -0.27 -0.09 -0.51
O -2.30 0.89 -1.93
C -3.38 1.62 -1.41
C 0.73 -0.82 0.33
C 0.36 -1.28 1.59
C 1.27 -1.95 2.40
C 2.57 -2.17 1.94
C 2.94 -1.72 0.68
C 2.03 -1.04 -0.12
H -0.51 1.99 0.57
H -1.03 2.49 -2.23
H 0.63 1.72 -0.75
H -1.24 -0.58 -0.59
H -3.40 2.64 -1.81
H -3.33 1.68 -0.31
H -4.29 1.11 -1.69
H -0.65 -1.12 1.95
H 0.98 -2.30 3.37
H 3.28 -2.70 2.56
H 3.94 -1.90 0.31
H 2.31 -0.69 -1.10

Product (Å), -29 kJ/mol from the start
C 0.17 2.21 0.64
C -1.15 1.46 -1.55
C -0.65 1.50 -0.33
C -0.47 0.84 0.96
O -1.90 0.40 -1.99
C -2.51 0.63 -3.25
C 0.40 -0.35 1.12
C 0.27 -1.17 2.24
C 1.09 -2.27 2.42
C 2.07 -2.57 1.49
C 2.21 -1.77 0.36
C 1.38 -0.67 0.17
H -0.23 3.08 1.14
H -0.99 2.26 -2.27
H 1.25 2.21 0.51
H -1.31 0.88 1.65
H -1.77 0.86 -4.01
H -3.24 1.44 -3.19
H -3.02 -0.29 -3.51
H -0.49 -0.93 2.97
H 0.97 -2.89 3.30
H 2.72 -3.42 1.63
H 2.97 -2.00 -0.38
H 1.48 -0.07 -0.72

Changing bonds at start, saddle and product (Å; atoms numbered as listed): C1-C2 1.49, 1.51, 2.67; C3-H15 1.07, 1.56, 2.19; C1-H15 2.34, 1.18, 1.08


O=C=C(Cl)[C@@]12C[C@]1(Cl)C2=O → O=C/C(Cl)=C1\C=C(Cl)C1=O

Start (Å)
O -2.79 1.43 -0.93
C -2.05 0.56 -0.75
C -1.20 -0.45 -0.56
Cl -1.87 -2.04 -0.44
C 0.21 -0.21 -0.47
C 0.84 1.07 0.02
C 1.33 -0.09 0.83
Cl 1.21 -0.24 2.52
C 1.27 -1.15 -0.16
O 1.62 -2.28 -0.35
H 1.54 1.58 -0.63
H 0.17 1.73 0.56

Saddle point (Å), 119 kJ/mol above the start
O -2.74 1.39 -0.58
C -1.81 0.73 -0.32
C -1.39 -0.54 0.21
Cl -2.37 -1.92 -0.04
C -0.07 -0.49 0.54
C 0.55 0.85 0.33
C 1.70 0.12 -0.15
Cl 2.98 0.56 -1.16
C 1.21 -1.21 0.24
O 1.62 -2.34 0.24
H 0.59 1.67 1.03
H -0.38 1.27 -0.48

Product (Å), -116 kJ/mol from the start
O -3.35 0.84 0.13
C -2.15 0.85 0.09
C -1.31 -0.37 0.05
Cl -2.10 -1.88 0.09
C 0.03 -0.28 -0.01
C 1.02 0.81 -0.06
C 2.08 -0.03 -0.11
Cl 3.75 0.19 -0.21
C 1.20 -1.26 -0.05
O 1.36 -2.44 -0.05
H 0.93 1.88 -0.07
H -1.58 1.79 0.07

Bond lengths, start to saddle to product (Å; atoms in order): C5-C7 1.72, 2.00, 2.07; C6-H12 1.09, 1.30, 2.77; C2-H12 2.83, 1.54, 1.10